Isomers, calculated energies in kJ/mol (electronic energies, gas phase; best shapes found; machine-learned potential, ±3 kJ/mol)

CC[C@](C)(N)/C(O)=N/[C@H](O)Cl < CCC(C)(N)C(=O)NOCCl < CCC(C)(N)/C(O)=N/OCCl < CC[C@]1(C)N[C@]1(O)NOCCl
0, 136, 139, 255

---

CC[SiH2]NCC(C)NC < CNC(C)CNC[SiH2]C < CNC(C)C[NH2+]C[SiH-]C
0, 78, 280

---

C=C(C)C1(C=O)CN1 < C=C(C)C1=CONC1 < CC1=C2CNOC2C1
0, 83, 189

---

CS[C@H]1CCC[C@H]1OP(=O)(O)O < CSC1CCCC1[OH+]P(=O)([O-])O < CSC1CCCC1OP(=O)([O-])[OH2+]
0, 134, 143

---

CN1C[C@H](N)NC[C@]1(O)Cl < CN1[C@@H](CN)NC[C@]1(O)Cl < CNCC(N)NCC(=O)Cl < CN(CC=N)C(O)(Cl)CN
0, 20, 39, 45

---

CC(=O)C1O[SiH2]C=C1CF < C[C@]1(F)OCC2=C[SiH2]O[C@@H]21 < C=C(F)OCC1=CO[SiH2]C1 < CC(F)OCc1co[siH]c1
0, 2, 81, 125